Calculated reactions, lowest barriers found (electronic energies, gas phase; products apart; closed-shell steps only)

# CNOC(C)(C#N)OCF

| product | reaction energy (kcal/mol) | barrier (kcal/mol) | kind |
|---|---|---|---|
| C=C(C#N)OCF.C[NH2+][O-] | +45.1 ± 0.7 | 49.4 ± 0.7 |  |
| C=N.CC(O)(C#N)OCF | -16.6 ± 0.7 | 54.9 ± 0.7 |  |
| CNOC(C)=C=N.O=CF | +29.9 ± 0.7 | 56.0 ± 0.7 |  |
| CC(=C=N)OCF.CN=O | +51.8 ± 0.7 | 58.1 ± 0.7 |  |
| CNO[C@@]1(C)[C]N[C@H](F)O1 | +22.2 ± 0.7 | 77.8 ± 0.7 |  |
| CN1OC(C)(OCF)C1=N | +6.0 ± 0.7 | 87.9 ± 0.7 |  |

---

# C[C@@H](O)[Si@H](C=O)CO

| product | reaction energy (kcal/mol) | barrier (kcal/mol) | kind |
|---|---|---|---|
| C=O.CC(O)/[SiH]=C\O | +47.6 ± 0.6 | 45.8 ± 0.6 | loss of formaldehyde |
| CC[Si](O)(C=O)CO | -45.4 ± 0.6 | 51.9 ± 0.6 |  |
| C[C@H]1O[C@@H](O)[Si@@H]1CO | +10.6 ± 0.6 | 52.5 ± 0.6 |  |
| C[C@@H](O)[Si@H]1CO[C@@H]1O | +11.0 ± 0.6 | 53.5 ± 0.6 |  |
| C[C@@H](O)[Si@@](C)(O)C=O | -50.2 ± 0.6 | 58.6 ± 0.6 |  |
| C[C@@H](O)[Si@]1(C=O)CO1.[H][H] | +22.8 ± 0.6 | 61.6 ± 0.6 | loss of hydrogen |
| C=C[SiH](C=O)CO.O | +11.5 ± 0.6 | 70.2 ± 0.6 | loss of water |

---

# C=C(N)SC(C)(O)CO

| product | reaction energy (kcal/mol) | barrier (kcal/mol) | kind |
|---|---|---|---|
| CC(=O)CO.CC(N)=S | -4.6 ± 0.6 | 22.6 ± 0.6 |  |
| C=C(O)CO.CC(N)=S | +8.5 ± 0.6 | 43.3 ± 0.6 |  |
| C/C(O)=C/O.CC(N)=S | +5.2 ± 0.6 | 44.7 ± 0.6 |  |
| C=C(N)S.CC(=O)CO | +12.2 ± 0.6 | 50.1 ± 0.6 |  |
| CC(=N)SC(C)(O)CO | -8.8 ± 0.6 | 62.4 ± 0.6 | [1,3] hydrogen shift |

---

# C[C@@H]([C@H]1C=CS1)N(C)C

| product | reaction energy (kcal/mol) | barrier (kcal/mol) | kind |
|---|---|---|---|
| CC(/C=C/C=S)N(C)C | -6.2 ± 0.6 | 24.3 ± 0.7 | ring opening |
| CC(/C=C\C=S)N(C)C | -2.9 ± 0.7 | 31.7 ± 0.6 | ring opening |
| C[C@H]1C=CS[C@H]1N(C)C | -22.1 ± 0.6 | 56.8 ± 0.7 |  |
| C/C=C1/C=CS1.CNC | +17.6 ± 0.6 | 58.9 ± 0.6 | loss of dimethylamine |

---

# CON(C)CC(=S)N=C(F)F

| product | reaction energy (kcal/mol) | barrier (kcal/mol) | kind |
|---|---|---|---|
| CON(C)CC1=NC(F)(F)S1 | +0.2 ± 0.8 | 24.5 ± 0.8 | ring closure (ring of 4) |
| C=NC.COC(F)(F)N=C=S | -32.8 ± 0.8 | 36.7 ± 2.1 |  |
| C=NC.COC(=S)N=C(F)F | -20.6 ± 0.8 | 51.5 ± 2.1 |  |
| C=NCC(=S)N=C(F)F.CO | -14.7 ± 0.8 | 59.8 ± 0.8 | loss of methanol |
| CN1CC(S)(N=C(F)F)CO1 | -9.6 ± 0.8 | 67.6 ± 0.8 |  |

---

# CC1(N=O)NC=NC1=O

| product | reaction energy (kcal/mol) | barrier (kcal/mol) | kind |
|---|---|---|---|
| CC1=NOC(N=C=O)N1 | -21.4 ± 0.6 | 25.7 ± 0.6 | [3,3] sigmatropic shift |
| CC(/N=C\N=C=O)=N/O | -8.7 ± 0.6 | 30.8 ± 0.6 |  |
| C=C1NC=NC1=O.N=O | +26.8 ± 0.6 | 43.7 ± 0.7 |  |
| CC1(N=O)O/C1=N/C=N | +49.7 ± 0.7 | 62.5 ± 0.6 | [1,5] shift of a group |
| CC1(N=O)N=CN=C1O | +9.3 ± 0.6 | 110.8 ± 0.6 | [1,5] hydrogen shift |

---

# COCC(N)C(=O)Cl

| product | reaction energy (kcal/mol) | barrier (kcal/mol) | kind |
|---|---|---|---|
| COCC(N)Cl.[C-]#[O+] | +8.0 ± 0.6 | 44.8 ± 0.6 | loss of carbon monoxide |
| Cl.NC1COCC1=O | +8.1 ± 0.6 | 62.6 ± 0.6 | loss of hydrogen chloride |
| COC/C(N)=C(\O)Cl | +16.1 ± 0.6 | 82.2 ± 0.6 | [1,3] hydrogen shift |

---

# CSC(C)C1(ON)CCC1

| product | reaction energy (kcal/mol) | barrier (kcal/mol) | kind |
|---|---|---|---|
| CSC(C)C(=O)CCCN | -50.6 ± 0.7 | 57.0 ± 2.1 |  |
| C=CC1(ON)CCC1.CS | +25.1 ± 0.7 | 72.4 ± 0.8 | loss of methanethiol |
| C/C=C(/CCC)ON.C=S | +22.7 ± 0.7 | 73.0 ± 2.1 |  |
| CCC/C(ON)=C(\C)SC | -3.6 ± 0.7 | 96.6 ± 0.7 |  |